[R]C1C=CCC1 with silane (addition): calculated barriers for 12 substituents R (gas phase, no zero-point energy; relative to separate molecules; closed-shell steps only; lowest routes found; from a machine-learned potential, ±0.6 kcal/mol)

R = dimethylamino: CN(C)C1C=CCC1.[SiH4] → CN(C)[C@@H]1CCC[C@H]1[SiH3]

barrier, kcal/mol
C1=CCCC1.[SiH4] → [SiH3]C1CCCC1: 51.6
NCC1C=CCC1.[SiH4] → NC[C@@H]1CCC[C@H]1[SiH3]: 52.3
CC1C=CCC1.[SiH4] → C[C@@H]1CCC[C@H]1[SiH3]: 52.5
C=CC1C=CCC1.[SiH4] → C=C[C@@H]1CCC[C@H]1[SiH3]: 52.6
CC(C)(C)C1C=CCC1.[SiH4] → CC(C)(C)[C@@H]1CCC[C@H]1[SiH3]: 52.7
COCC1C=CCC1.[SiH4] → COC[C@@H]1CCC[C@H]1[SiH3]: 52.8
CN(C)C1C=CCC1.[SiH4] → CN(C)[C@@H]1CCC[C@H]1[SiH3]: 53.0
C[Si](C)(C)C1C=CCC1.[SiH4] → C[Si](C)(C)[C@@H]1CCC[C@H]1[SiH3]: 53.3
OB(O)C1C=CCC1.[SiH4] → OB(O)[C@@H]1CCC[C@H]1[SiH3]: 53.8
ClC1C=CCC1.[SiH4] → [SiH3][C@@H]1CCC[C@H]1Cl: 53.9
FC1C=CCC1.[SiH4] → F[C@@H]1CCC[C@H]1[SiH3]: 54.5
CP(C)C1C=CCC1.[SiH4] → CP(C)[C@@H]1CCC[C@H]1[SiH3]: 57.7